Computed reactions, easiest found (electronic energies, gas phase; reactants and products apart; from a machine-learned potential)

FP1CO[C@H]2C[C@H]21
1. C=P(F)=CCC=O; Ea = 51 ± 1 kcal/mol; reaction energy 32 ± 1 kcal/mol
2. C1=P[C@@H]2C[C@@H]2O1.F; Ea = 67 ± 1 kcal/mol; reaction energy 31 ± 1 kcal/mol  (loss of hydrogen fluoride)
3. CC1=COCP1F; Ea = 68 ± 2 kcal/mol; reaction energy -15 ± 1 kcal/mol
4. C=C1COCP1F; Ea = 70 ± 2 kcal/mol; reaction energy -4 ± 1 kcal/mol
5. OCP(F)C1C=C1; Ea = 80 ± 1 kcal/mol; reaction energy 39 ± 1 kcal/mol
6. C1OC2CC2=P1.F; Ea = 85 ± 1 kcal/mol; reaction energy 67 ± 1 kcal/mol  (loss of hydrogen fluoride)
7. FP1C=CCOC1; Ea = 87 ± 1 kcal/mol; reaction energy -5 ± 1 kcal/mol

---

ClCC1=CCON=N1
1. C#CCCl.C=O.N#N; Ea = 32 ± 1 kcal/mol; reaction energy -23 ± 1 kcal/mol
2. C=C/C(CCl)=N\N=O; Ea = 33 ± 1 kcal/mol; reaction energy 13 ± 1 kcal/mol  (ring opening)
3. N#[N+]/C(=C\C[O-])CCl; Ea = 35 ± 1 kcal/mol; reaction energy 6 ± 1 kcal/mol  (ring opening)
4. ClCC1=NNOC=C1; Ea = 45 ± 1 kcal/mol; reaction energy 2 ± 1 kcal/mol  ([1,5] hydrogen shift)
5. ClCC12C=CON1N2; Ea = 60 ± 1 kcal/mol; reaction energy 17 ± 1 kcal/mol
6. C=C1C=CON=N1.Cl; Ea = 63 ± 1 kcal/mol; reaction energy 7 ± 1 kcal/mol  (loss of hydrogen chloride)

---

NC(O)C=O.O=C=COCO
1. NC(C=O)O/C(O)=C/OCO; Ea = 31 ± 1 kcal/mol; reaction energy -17 ± 1 kcal/mol  (addition)